Calculated relative energies of isomers, kcal/mol (gas phase, no zero-point energy; best shapes found; from a machine-learned potential)

O=C1[C@@H](CCl)CCC[C@]1(Cl)Br < O=C1[C@@H](CCl)CCC[C@@]1(Cl)Br < C[C@@H]1C[C@](Cl)(Br)C(=O)[C@@H]1CCl < C[C@@H]1C[C@](Cl)(Br)/C(=C/CCl)O1 < C=CCC(CCl)/C(O)=C(/Cl)Br < C=CCC(Cl)(Br)/C(O)=C/CCl
0.0, 0.6 ± 0.8, 4.3 ± 0.8, 17.9 ± 0.8, 31.8 ± 0.8, 31.9 ± 0.8

---

C=C(C)/N=C(/Cl)C(C)=S < C/C=C(C)/N=C(/Cl)C=S < CC/C(C)=N\C(Cl)=C=S
0.0, 3.4 ± 0.6, 9.4 ± 0.6

---

CC1(C)C([S-])=P2=[O+]C1NC2 < CC1(C)C=NCP(=[OH+])=C1[S-] < C=NCC(C)(C)C1=[P+]([O-])S1 < CC(C)(C=S)/C=N\C=P\O
0.0, 3.9 ± 0.7, 26.5 ± 0.7, 32.0 ± 0.7

---

C/C=C(F)/C=C/C < C[C@@H]1C=C(F)[C@H]1C < C[C@@H]1[C@H](F)[C@H]2C[C@@H]12 < C[C@H](F)C1=C[C@H]1C
0.0, 11.6 ± 0.5, 19.1 ± 0.5, 36.5 ± 0.5

---

C[C@@H]1OC(=S)[C@H](CCF)S1 < CC(=O)SC(C=S)CCF < CC1OC(S)=C(CCF)S1
0.0, 4.2 ± 0.7, 10.7 ± 0.7

---

CCO/C(C)=C(\C)C(=O)CN < CCOC1(C)C=C(OC)CN1 < CCOC(C)=C=C(O)CNC < CCOC(C)=C=C(CN)OC
0.0, 7.5 ± 0.8, 32.4 ± 0.8, 33.5 ± 0.8

---

CCC(N)O < CC(O)CN < C[C-](O)C[NH3+]
0.0, 2.4 ± 0.3, 76.3 ± 0.3

---

CC1(C)PC1CCl < C=C(C)C(Cl)CP < C=C(C)C(P)CCl
0.0, 3.5 ± 0.5, 5.5 ± 0.5

---

F[C@@H]1O[C@@H]2CN2C1=S < O=CC/N=C1/SC1F < FC1=C(S)N2CC2O1 < F/C=[O+]\[CH-]CN=C=S
0.0, 2.4 ± 0.6, 13.3 ± 0.6, 38.0 ± 0.6

---

C=NC1=CNC(C)(C)OC1=O < CC1(C)NC2CN=C2C(=O)O1 < C=NC(=C=O)/C=N\C(C)(C)O
0.0, 22.3 ± 0.8, 34.2 ± 0.8